[R]NC(=O)NCCl ([1,3] hydrogen shift): calculated barriers against R (gas phase, no zero-point energy; closed-shell steps only; lowest routes found; ±0.5 kcal/mol)

R = amino: NNC(=O)NCCl → N/N=C(/O)NCCl

R,barrier relative to R = H / kcal/mol,reaction energy / kcal/mol
bromo,-9.8,+4.8
propynyl,-8.4,+6.3
methylsulfonyl,-6.6,+8.9
fluoromethyl,-0.6,+15.7
H,0.0,+14.8
amino,+2.5,+12.2
(R = H: 48.0 kcal/mol)